Computed reactions and their energies (gas phase, electronic energies; reactants and products apart; closed-shell steps only; machine-learned potential)

From O=C(Cl)C[SiH3].[SiH4]

| product | reaction energy (kcal/mol) |
|---|---|
| O=CC[SiH3].[SiH3]Cl | -24.3 ± 0.4 |
| [SiH3]CC(Cl)O[SiH3] | -32.4 ± 0.4 |
| Cl.O=C([SiH3])C[SiH3] | 2.6 ± 0.4 |

* * *

From Cc1ccc(CC(=O)Cl)cc1.O=COO

| product | reaction energy (kcal/mol) |
|---|---|
| CC1=CC=C(CC(=O)Cl)[C@H](OC=O)[C@@H]1O | -44.1 ± 1.1 |
| C[C@]12C=CC(CC(=O)Cl)=C[C@H]1O2.O=CO | -21.9 ± 1.1 |

* * *

From C1CC2CNN=C1S2

| product | reaction energy (kcal/mol) |
|---|---|
| C=CCCC(=S)N=N | 4.1 ± 0.6 |
| C=N/N=C1/CC[CH-][SH+]1 | 42.4 ± 0.6 |

* * *

From C=C1CCC1P.CC(CO)NO

| product | reaction energy (kcal/mol) |
|---|---|
| C[C@H](CO)N(O)C[C@@H]1CC[C@H]1P | -20.4 ± 0.8 |
| C[C@H](CO)N(O)C[C@H]1CC[C@H]1P | -17.4 ± 0.8 |
| C[C@H](NO)[C@@H](O)C[C@@H]1CC[C@@H]1P | -23.4 ± 0.8 |